Computed reactant, transition state and product (electronic energies, gas phase; from a machine-learned potential, ±0.7 kcal/mol)

BCC[C@@](C)(C=O)[C@H](N)Br → C[C@]1([C@H](N)Br)CCBOC1

Reactant (Å):
B -1.2 -2.4 -0.2
C 0.2 -2.0 0.1
C 0.8 -0.8 -0.7
C 0.2 0.6 -0.2
C 0.9 1.7 -1.0
C -1.2 0.5 -0.6
O -2.1 0.2 0.2
C 0.3 0.8 1.3
N -0.3 2.0 1.7
Br 2.2 0.8 1.9
H -1.9 -2.9 0.6
H -1.7 -2.2 -1.3
H 0.5 -2.0 1.1
H 0.7 -2.9 -0.4
H 0.6 -0.9 -1.8
H 1.9 -0.7 -0.6
H 0.7 1.6 -2.1
H 0.6 2.7 -0.7
H 2.0 1.6 -0.9
H -1.4 0.6 -1.7
H -0.1 -0.1 1.8
H -1.3 1.9 1.6
H -0.1 2.2 2.6

Transition state (Å), 7.0 kcal/mol above it:
B -1.4 -1.7 -0.5
C 0.0 -2.1 0.1
C 1.0 -1.0 -0.4
C 0.3 0.4 -0.2
C 0.9 1.4 -1.2
C -1.2 0.3 -0.4
O -1.9 -0.3 0.5
C 0.5 0.9 1.3
N -0.3 2.0 1.5
Br 2.4 1.4 1.6
H -2.5 -2.3 -0.3
H -1.3 -1.3 -1.6
H 0.0 -2.2 1.2
H 0.3 -3.1 -0.3
H 1.1 -1.1 -1.4
H 1.9 -1.0 0.1
H 0.5 1.1 -2.2
H 0.6 2.4 -1.0
H 2.0 1.4 -1.2
H -1.6 0.9 -1.2
H 0.3 0.0 1.9
H -1.2 1.7 1.9
H 0.1 2.6 2.3

Product (Å), at -51.7 kcal/mol:
B -1.4 -1.8 0.3
C 0.2 -2.1 0.2
C 0.9 -1.0 -0.5
C 0.3 0.4 -0.3
C 1.0 1.4 -1.2
C -1.2 0.3 -0.8
O -1.9 -0.7 -0.1
C 0.3 0.8 1.1
N -0.4 2.0 1.4
Br 2.1 1.0 1.8
H -2.1 -2.6 0.9
H -1.2 0.0 -1.9
H 0.6 -2.3 1.2
H 0.3 -3.1 -0.3
H 0.9 -1.2 -1.6
H 2.0 -1.0 -0.2
H 0.8 1.2 -2.3
H 0.6 2.4 -1.0
H 2.1 1.4 -1.0
H -1.7 1.2 -0.7
H -0.1 -0.1 1.8
H -1.4 1.8 1.3
H -0.2 2.3 2.3

Changing bonds at start, saddle and product (Å; atoms numbered as listed): B1-H12 1.19, 1.23, 2.88; B1-O7 2.77, 1.80, 1.35; C6-H12 2.83, 2.00, 1.09


C/N=C1/CC(C)=NO1 → CNc1cc(C)no1 ([1,3] hydrogen shift)

Reactant (Å):
C -0.4 -2.8 -1.1
N -0.8 -1.4 -1.2
C -0.3 -0.6 -0.4
C -0.5 0.8 -0.3
C 0.5 1.2 0.8
C 0.7 2.5 1.3
N 1.1 0.2 1.2
O 0.7 -1.0 0.5
H -1.1 -3.4 -0.4
H 0.6 -3.0 -0.8
H -0.6 -3.3 -2.1
H -0.3 1.4 -1.2
H -1.5 1.1 0.0
H -0.2 2.9 1.8
H 1.5 2.5 2.1
H 1.0 3.2 0.5

Transition state (Å), 68.7 kcal/mol above it:
C -0.9 -2.7 -1.1
N -0.9 -1.3 -0.8
C 0.1 -0.6 -0.3
C -0.2 0.8 -0.3
C 0.6 1.2 0.8
C 0.7 2.6 1.4
N 1.4 0.3 1.3
O 1.1 -0.9 0.5
H -1.6 -3.2 -0.5
H 0.1 -3.1 -0.9
H -1.1 -2.9 -2.1
H -0.1 1.3 -1.2
H -1.4 -0.0 -0.7
H -0.2 2.9 1.8
H 1.5 2.6 2.2
H 1.0 3.3 0.7

Product (Å), at -8.1 kcal/mol:
C -0.7 -2.7 -1.0
N -0.7 -1.2 -1.3
C -0.2 -0.4 -0.4
C -0.3 1.0 -0.2
C 0.6 1.3 0.8
C 0.9 2.6 1.5
N 1.3 0.2 1.2
O 0.8 -0.9 0.4
H -1.3 -2.9 -0.1
H 0.3 -3.0 -0.8
H -1.1 -3.2 -1.8
H -0.9 1.7 -0.7
H -1.6 -0.9 -1.7
H 0.0 3.0 1.9
H 1.7 2.4 2.2
H 1.3 3.3 0.7

Changing bonds at start, saddle and product (Å; atoms numbered as listed): C4-H13 1.09, 1.50, 2.71; N2-H13 2.86, 1.38, 1.00


C=C1C/C(=N/C)C/C1=N/N → C=N[C@]12CC(=C)[C@@]1(NN)C2

Reactant (Å):
C -0.5 1.6 -2.1
C -0.3 0.7 -1.2
C -1.4 -0.2 -0.6
C -0.9 -0.6 0.7
N -1.6 -1.1 1.6
C -1.1 -1.5 2.9
C 0.6 -0.3 0.8
C 0.9 0.4 -0.5
N 2.2 0.5 -0.8
N 2.4 1.1 -2.0
H 0.3 2.3 -2.4
H -1.5 1.8 -2.5
H -1.5 -1.1 -1.2
H -2.4 0.3 -0.6
H 0.0 -1.4 3.0
H -1.4 -2.5 3.1
H -1.5 -0.8 3.7
H 1.2 -1.2 1.0
H 0.8 0.4 1.7
H 1.7 0.9 -2.8
H 3.3 0.8 -2.4

Transition state (Å), 61.2 kcal/mol above it:
C -0.3 1.4 -2.2
C -0.5 1.1 -0.9
C -1.8 0.7 -0.2
C -1.1 -0.0 0.9
N -0.9 -1.3 0.9
C 0.1 -1.9 1.5
C 0.0 0.9 1.4
C 0.5 0.7 0.1
N 1.5 -0.2 -0.0
N 1.7 -0.7 -1.4
H 0.7 1.5 -2.6
H -1.2 1.6 -2.8
H -2.4 0.0 -0.8
H -2.4 1.6 0.1
H 1.2 -1.1 0.7
H 0.2 -3.0 1.4
H 0.6 -1.5 2.4
H 0.7 0.6 2.2
H -0.3 1.9 1.6
H 0.8 -1.2 -1.7
H 2.4 -1.4 -1.3

Product (Å), at +46.8 kcal/mol:
C -0.1 1.9 -2.1
C -0.4 1.2 -1.0
C -1.7 0.7 -0.4
C -0.8 -0.1 0.6
N -1.1 -1.5 0.9
C -0.8 -2.0 2.0
C 0.1 0.8 1.4
C 0.5 0.4 -0.1
N 1.7 -0.1 -0.4
N 1.6 -1.1 -1.4
H 0.9 2.1 -2.4
H -0.9 2.4 -2.7
H -2.2 0.0 -1.1
H -2.4 1.4 0.0
H 2.1 -0.6 0.5
H -1.0 -3.1 2.1
H -0.3 -1.5 2.7
H 0.7 0.3 2.1
H -0.2 1.8 1.6
H 1.2 -2.0 -1.1
H 2.5 -1.2 -1.8

Changing bonds at start, saddle and product (Å; atoms numbered as listed): C6-H15 1.09, 1.58, 3.54; C4-C8 2.40, 1.96, 1.57; N9-H15 4.79, 1.18, 1.01